Calculated reactions, lowest barriers found (gas phase, electronic energies; reactants and products apart; closed-shell steps only; machine-learned potential)

From C#CCNC(O)(F)CC
→ C#CCNC(=O)CC.F: Ea = 21.9 ± 0.6 kcal/mol   reaction energy -3.3 ± 0.6 kcal/mol
→ C=C1CNC(F)(CC)O1: Ea = 62.1 ± 0.6 kcal/mol   reaction energy -28.3 ± 0.6 kcal/mol
→ C#CC/N=C(/F)CC.O: Ea = 64.7 ± 0.6 kcal/mol   reaction energy 16.4 ± 0.6 kcal/mol
→ C=C1CN[C@@](O)(F)[C@H]1C: Ea = 79.0 ± 2.1 kcal/mol   reaction energy -31.2 ± 0.6 kcal/mol
From CC(SS)C(C)(C)CF
→ CC1(C)CC1(C)SS.F: Ea = 84.9 ± 0.6 kcal/mol   reaction energy 15.8 ± 0.6 kcal/mol
→ CC(S)SC(C)(C)CF: Ea = 87.1 ± 0.6 kcal/mol   reaction energy 6.0 ± 0.6 kcal/mol
→ CC(C)(CF)CCSS: Ea = 88.3 ± 0.7 kcal/mol   reaction energy 0.1 ± 0.6 kcal/mol
→ CC(C)=C(C)SS.CF: Ea = 92.2 ± 2.1 kcal/mol   reaction energy 23.2 ± 0.6 kcal/mol
From CN(C)N(C)CCl
→ C=NC.CN(C)Cl: Ea = 63.7 ± 0.5 kcal/mol   reaction energy 22.2 ± 0.5 kcal/mol
→ C=NC.CNCCl: Ea = 73.9 ± 0.5 kcal/mol   reaction energy -5.0 ± 0.5 kcal/mol
→ C=NN(C)C.CCl: Ea = 78.5 ± 0.5 kcal/mol   reaction energy 11.9 ± 0.5 kcal/mol
→ CCl.[CH2-]/[N+](C)=N/C: Ea = 85.7 ± 0.5 kcal/mol   reaction energy 35.5 ± 0.5 kcal/mol
From C/N=C(\C(C)=O)C(C)(C)CF
→ C=N/C(=C(/C)O)C(C)(C)CF: Ea = 41.1 ± 0.8 kcal/mol   reaction energy 13.8 ± 0.8 kcal/mol
→ C=N[C@@]1(C(C)(C)CF)O[C@@H]1C: Ea = 62.6 ± 0.8 kcal/mol   reaction energy 20.7 ± 0.8 kcal/mol
→ C=[NH+]/C(=C(/C)[O-])C(C)(C)CF: Ea = 68.5 ± 0.8 kcal/mol   reaction energy 19.0 ± 0.8 kcal/mol
→ C=C(C)/C(=N/C)C(C)=O.CF: Ea = 84.4 ± 2.2 kcal/mol   reaction energy 23.4 ± 0.8 kcal/mol
→ C/N=C/C(C)(C)CF.C=C=O: Ea = 85.1 ± 0.8 kcal/mol   reaction energy 24.0 ± 0.8 kcal/mol
From CC(/C=C/CF)NS
→ C=C=CC(C)NS.F: Ea = 75.9 ± 0.6 kcal/mol   reaction energy 22.7 ± 0.6 kcal/mol
From N=NC1(C=O)CNO1
→ N#N.[O-]/C=C1\CN[OH+]1: Ea = 22.9 ± 0.7 kcal/mol   reaction energy 7.2 ± 0.6 kcal/mol
→ O=CC1=NN[NH+]([O-])C1: Ea = 27.7 ± 2.1 kcal/mol   reaction energy -6.4 ± 0.6 kcal/mol
→ N=N/C(=C/[O-])C[NH+]=O: Ea = 30.0 ± 2.1 kcal/mol   reaction energy 15.9 ± 2.1 kcal/mol
→ C=N.N=NC(=O)C=O: Ea = 39.6 ± 2.1 kcal/mol   reaction energy -26.6 ± 0.6 kcal/mol
From CC(CF)N=O.FC1C=CON1
→ C/C(CF)=N/O[C@@H]1CON[C@H]1F: Ea = 34.9 ± 0.8 kcal/mol   reaction energy -28.7 ± 0.8 kcal/mol
From C[C@@H]1[C@H](Br)N1SN
→ CC(Br)/C=N/SN: Ea = 32.0 ± 2.1 kcal/mol   reaction energy -20.0 ± 0.5 kcal/mol
→ CC1N=C1Br.NS: Ea = 58.9 ± 0.5 kcal/mol   reaction energy 26.5 ± 0.5 kcal/mol